Loss of bromide, calculated (electronic energies, gas phase; products in contact; closed-shell steps only; from a machine-learned potential, ±0.6 kcal/mol)

(barrier, reaction energy; kcal/mol)
COC(Br)CCN>>CO/C=C/C[NH3+].[Br-]  55.6  9.2
COC(Br)CCN>>COC1CC[NH2+]1.[Br-]  34.6  12.0
C=CCC(Br)CCSC>>C=CCC1CC[S+]1C.[Br-]  60.8  31.7
COCCCBr>>C[O+]1CCC1.[Br-]  71.3  56.8
CC[C@H](CCN)[C@@H](C)Br>>CC[C@@H]1CC[NH2+][C@@H]1C.[Br-]  49.7  -9.5
COCCCCBr>>C[O+]1CCCC1.[Br-]  60.9  29.3